Lowest calculated barriers found (gas phase, no zero-point energy; reactants and products apart; machine-learned potential)

reactant: C=C(O)COC.CC1=CC1(O)O
product: COCC(=O)C[C@H]1[C@H](C)C1(O)O
barrier: 89 ± 2 kJ/mol
reaction energy: -212 ± 2 kJ/mol

reactant: C=C(O)COC.CC1=CC1(O)O
product: CO/C=C(\O)CC1(C)CC1(O)O
barrier: 137 ± 2 kJ/mol
reaction energy: -182 ± 2 kJ/mol

* * *

reactant: CO[C@H]1C=C=CP(C)[C@H]1C
product: C=O.CC1C=CC=CP1C
barrier: 196 ± 3 kJ/mol
reaction energy: -108 ± 3 kJ/mol

* * *

reactant: CN1CCC(=S)C1=C=C(O)Cl
product: CN1CCC(=S)C1=C=C=O.Cl
barrier: 76 ± 3 kJ/mol
reaction energy: -27 ± 3 kJ/mol

reactant: CN1CCC(=S)C1=C=C(O)Cl
product: C[NH+]1CCC(=S)C1=C=C([O-])Cl
barrier: 124 ± 3 kJ/mol
reaction energy: +65 ± 3 kJ/mol

reactant: CN1CCC(=S)C1=C=C(O)Cl
product: CN1CCC(=S)/C1=C\C(=O)Cl
barrier: 156 ± 3 kJ/mol
reaction energy: -139 ± 3 kJ/mol

reactant: CN1CCC(=S)C1=C=C(O)Cl
product: CN1CCC(=S)/C1=C/C(=O)Cl
barrier: 161 ± 3 kJ/mol
reaction energy: -157 ± 3 kJ/mol

reactant: CN1CCC(=S)C1=C=C(O)Cl
product: CN1CCC(SO)=C1C#CCl
barrier: 259 ± 3 kJ/mol
reaction energy: +81 ± 3 kJ/mol

reactant: CN1CCC(=S)C1=C=C(O)Cl
product: CN1CC=C(S)C1=C=C(O)Cl
barrier: 263 ± 3 kJ/mol
reaction energy: -3 ± 3 kJ/mol

* * *

reactant: C/C=C(/F)[C@H]1C[C@@H]1O
product: C=C/C(F)=C\CCO
barrier: 228 ± 9 kJ/mol
reaction energy: -27 ± 2 kJ/mol

reactant: C/C=C(/F)[C@H]1C[C@@H]1O
product: CC/C(F)=C/CC=O
barrier: 230 ± 2 kJ/mol
reaction energy: -76 ± 2 kJ/mol

reactant: C/C=C(/F)[C@H]1C[C@@H]1O
product: C[C@@H]1C[C@H](O)C=C1F
barrier: 273 ± 9 kJ/mol
reaction energy: -101 ± 2 kJ/mol

reactant: C/C=C(/F)[C@H]1C[C@@H]1O
product: C=C/C(F)=C/CCO
barrier: 290 ± 2 kJ/mol
reaction energy: -32 ± 2 kJ/mol

reactant: C/C=C(/F)[C@H]1C[C@@H]1O
product: C/C=C(/F)C(C)C=O
barrier: 305 ± 2 kJ/mol
reaction energy: -71 ± 2 kJ/mol

reactant: C/C=C(/F)[C@H]1C[C@@H]1O
product: C/C=C(/F)CCC=O
barrier: 307 ± 2 kJ/mol
reaction energy: -75 ± 2 kJ/mol

reactant: C/C=C(/F)[C@H]1C[C@@H]1O
product: C/C=C(/F)C1=CC1.O
barrier: 336 ± 2 kJ/mol
reaction energy: +144 ± 2 kJ/mol

reactant: C/C=C(/F)[C@H]1C[C@@H]1O
product: CC=C=C1CC1O.F
barrier: 337 ± 2 kJ/mol
reaction energy: +152 ± 2 kJ/mol

* * *

reactant: C/C=N\N.C[C@H]1[C@@H](C)N1N
product: C[C@H](NN)NN1[C@@H](C)[C@H]1C
barrier: 221 ± 3 kJ/mol
reaction energy: -52 ± 3 kJ/mol

* * *

reactant: C=C1CC=C=C(OC)O1
product: C#CC(=O)OC.C=C=C
barrier: 191 ± 2 kJ/mol
reaction energy: +33 ± 2 kJ/mol

* * *

reactant: C#CC1CC=N1.FCC1(S)NS1
product: C#CC1CC=N1.FCC1=NS1.S
barrier: 173 ± 4 kJ/mol
reaction energy: +116 ± 4 kJ/mol

* * *

reactant: C=C1CC(O)N1.Sc1ccco1
product: CC1=NC(O)C1.Sc1ccco1
barrier: 48 ± 4 kJ/mol
reaction energy: -11 ± 4 kJ/mol

reactant: C=C1CC(O)N1.Sc1ccco1
product: O[C@H]1CC(C[C@H]2C=C(S)OC2)=N1
barrier: 177 ± 4 kJ/mol
reaction energy: -35 ± 4 kJ/mol

reactant: C=C1CC(O)N1.Sc1ccco1
product: O[C@H]1C=C(C[C@@H]2CC=C(S)O2)N1
barrier: 204 ± 4 kJ/mol
reaction energy: -4 ± 4 kJ/mol

reactant: C=C1CC(O)N1.Sc1ccco1
product: C=C1C[C@H](O[C@@H]2C=C(S)OC2)N1
barrier: 233 ± 4 kJ/mol
reaction energy: +12 ± 4 kJ/mol

reactant: C=C1CC(O)N1.Sc1ccco1
product: C=C1N[C@H](O)[C@@H]1[C@]1(S)C=CCO1
barrier: 267 ± 4 kJ/mol
reaction energy: -28 ± 4 kJ/mol